Calculated relative energies of isomers, kJ/mol (gas phase, electronic energies; best shapes found; from a machine-learned potential, ±3 kJ/mol)

Fc1c[nH]c2ccccc12 < FC1=c2ccccc2=NC1 < FC1=C2C=CC=CC2N=C1
0, 103, 157